Computed reactions, easiest found (electronic energies, gas phase; products apart; closed-shell steps only; ±2 kJ/mol)

Reactions of CCC(O[SiH3])C(C)C

| product | barrier (kJ/mol) | reaction energy (kJ/mol) | kind |
|---|---|---|---|
| C/C=C/C(C)C.O[SiH3] | 268 | +61 |  |
| CCC=C(C)C.O[SiH3] | 270 | +58 |  |
| C/C=C\C(C)C.O[SiH3] | 273 | +66 |  |
| CCC(=O)C(C)C.[SiH4] | 302 | +155 |  |
| CCCC(C)C.O=[SiH2] | 341 | +117 |  |